Addition: 10 computed examples (gas phase, no zero-point energy; relative to separate molecules; closed-shell steps only)

barrier, reaction energy in kJ/mol
B.FCc1ccco1>>BC1C=C(CF)OC1  8 ± 2  -71 ± 2
CC(=O)OC(=O)CC(N)=O.S>>CC(=O)OC(=O)CC(N)(O)S  117 ± 3  24 ± 3
CC(=O)OC(=O)CC1CO1.F>>CC(=O)O[C@@](O)(F)C[C@@H]1CO1  132 ± 3  -40 ± 3
CSCC(=O)OC(C)=O.N>>CSCC(=O)OC(C)(N)O  149 ± 3  -31 ± 3
C=CC=C.CC(=O)CCF>>C=CC(C)O/C(C)=C/CF  173 ± 3  -11 ± 3
C=COC.O=C(O)CF>>COCCO/C(O)=C/F  233 ± 3  70 ± 3
C#CCF.Oc1ccccc1>>OC1(C#CCF)C=CCC=C1  249 ± 3  55 ± 3
FCc1ccco1.Oc1ccccc1>>OC1=CCC=CC1c1ccoc1CF  281 ± 4  35 ± 4
CF.[N-]=[N+]=N>>[N-]=[N+](N)CF  338 ± 2  77 ± 1
C=CCF.CP(C)C>>CP(C)CCCCF  370 ± 2  -98 ± 2